Ring opening, calculated (gas phase, no zero-point energy)

(barrier, reaction energy; eV)
- CN1CO/C1=N\N → C=[N+](C)/C([O-])=N/N: 1.30 ± 0.02, -0.23 ± 0.02
- C[C@@H]1NO[C@H](N=O)N1 → CC(N[O-])/[NH+]=C\N=O: 0.90 ± 0.02, 0.83 ± 0.02
- CC1(NO)N=CC=C(N)O1 → C/C(=N/C=C\C(N)=O)NO: 0.25 ± 0.03, -0.32 ± 0.03
- Cl/N=N\[N+]1=CSC[CH-]1 → C=CN(C=S)/N=N\Cl: 0.49 ± 0.02, -1.26 ± 0.02
- CC1=CPC=C=C1F → C#C/C(F)=C(/C)C=P: 0.63 ± 0.03, -0.07 ± 0.03
- COC1=C=C(C)C(F)C=N1 → CC#C/C(=N\C=C\F)OC: 0.67 ± 0.03, -0.83 ± 0.03
- CC#CC1CP1 → C=[PH]=CC#CC: 2.21 ± 0.09, 1.43 ± 0.02
- C=C(C1=CCO1)C(C)O → C=CC(=O)C(=C)C(C)O: 1.26 ± 0.02, -1.10 ± 0.02
- N#Cc1c(SS)c[nH][n+]1[S-] → N#C/C(N=S)=C(/C=N)SS: 1.56 ± 0.09, 0.87 ± 0.09
- O=C(CO)C1(N=S)CN1 → C=[NH+]/C(=N\[S-])C(=O)CO: 0.94 ± 0.09, -0.68 ± 0.09